[1,5] shift of a group, calculated barrier and reaction energy (electronic energies, gas phase; closed-shell steps only; machine-learned potential)

(barrier, reaction energy; kcal/mol)
CC1(O)ON=C1C(F)=S | CC1(O)SC(F)=C1N=O | 25.2 ± 0.6 | 15.3 ± 0.6
FC(=S)C(Br)=C1CC1 | C=C1CSC(F)=C1Br | 27.0 ± 0.6 | -27.0 ± 0.6
CC/C(CSS)=N/C=S | C=C(CC)/N=C\SSS | 36.6 ± 0.7 | -0.9 ± 0.6
C/C=C/C=C1\CC1C | C/C=C1\C=CC(C)C1 | 40.4 ± 2.0 | -33.1 ± 0.3
O=C1NSC(=S)C1=C=C(Cl)Br | O=c1[nH]sc(SCl)c1C#CBr | 45.9 ± 2.1 | 5.3 ± 0.8
CCC1=CC=C(N)SN1C=S | CCC1=NSC(N)(C=S)C=C1 | 55.6 ± 0.8 | 4.0 ± 0.8
CCCO/C(C)=N\C#N | CCCN=C=NC(C)=O | 56.8 ± 0.6 | -4.1 ± 0.6
CC/C(=N/SCCl)C(C)=S | CC/C(N=S)=C(\C)SCCl | 58.7 ± 2.1 | 16.2 ± 2.1
CCC1(C)N=C(Cl)C2=C1C2 | CCN1C(C)=C2CC2=C1Cl | 58.8 ± 0.7 | -4.6 ± 0.7
C=CC/C=C\C(=O)F | C=C/C=C(/F)OC=C | 68.0 ± 2.1 | 29.7 ± 0.6
C=C(Br)/N=C(\CC)CN | C=C(CN)/N=C(/Br)CC | 74.2 ± 0.7 | -1.7 ± 0.6
CC(C)=C=C(C=O)C=O | CC#C/C(C=O)=C\OC | 82.5 ± 0.4 | 17.2 ± 0.4